Computed reactions, easiest found (gas phase, no zero-point energy; reactants and products apart; closed-shell steps only; ±0.6 kcal/mol)

# CC(=O)NCCl.Cl

| product | reaction energy (kcal/mol) | barrier (kcal/mol) |
|---|---|---|
| CC(O)(Cl)NCCl | 5 | 15 |
| CC(=O)Cl.NCCl | 9 | 22 |


# CC(=O)CCC(N)=O.Cl

| product | reaction energy (kcal/mol) | barrier (kcal/mol) |
|---|---|---|
| CC(=O)CCC(N)(O)Cl | 6 | 15 |
| CC(O)(Cl)CCC(N)=O | -7 | 24 |


# CC(=O)NP(C)C.Cl

| product | reaction energy (kcal/mol) | barrier (kcal/mol) |
|---|---|---|
| CP(C)NC(C)(O)Cl | 4 | 13 |
| CC(=O)Cl.CP(C)N | 12 | 24 |


# C#N.CC(=O)NCC(=O)O

| product | reaction energy (kcal/mol) | barrier (kcal/mol) |
|---|---|---|
| C=C(NCC(=O)O)OC=N | 20 | 49 |
| C/C(=N/CC(=O)O)OC=N | 13 | 53 |
| CC(=O)N(C=N)CC(=O)O | -11 | 66 |
| N=CCC(=O)NCC(=O)O | -8 | 91 |


# C#N.NC(=O)CC(F)F

| product | reaction energy (kcal/mol) | barrier (kcal/mol) |
|---|---|---|
| N=COC(=N)CC(F)F | 9 | 30 |
| N=CO/C(N)=C\C(F)F | 15 | 44 |
| N=CNC(=O)CC(F)F | -9 | 66 |
| C=NOC(=N)CC(F)F | 41 | 77 |


# C#N.CC(=O)NN

| product | reaction energy (kcal/mol) | barrier (kcal/mol) |
|---|---|---|
| C/C(=N/N)OC=N | 5 | 44 |
| C=C(NN)OC=N | 19 | 47 |
| CC(=O)NNC=N | -13 | 54 |
| CC(=O)N(N)C=N | -11 | 62 |